Computed barriers and reaction energies (gas phase, no zero-point energy; products apart; machine-learned potential)

C/[NH+:3]=C(\N)[CH:2]1S[BH2-:1]1 → C/[N:3]=C(\N)[CH2:2]S[BH2:1] (rearrangement): broken B1-C2, N3-H4; formed C2-H4; reaction energy +1 ± 2 kJ/mol; barrier 176 ± 2 kJ/mol

C/[NH+:2]=C(/C1[BH2-]S1)[NH2:1] → C[NH2+:2]C(C1[BH2-]S1)=[NH:1] ([1,3] hydrogen shift): broken N1-H3; formed N2-H3; reaction energy +88 ± 2 kJ/mol; barrier 223 ± 2 kJ/mol

Cl[PH:3]C1CC=C[C:2]1=[CH2:1] → Cl[P:3]1[C@H]2CC=C[C@:2]21[CH3:1] (rearrangement): broken P3-H4; formed C1-H4, C2-P3; reaction energy -16 ± 2 kJ/mol; barrier 190 ± 2 kJ/mol

ClPC1C(=[CH2:1])C=C[CH2:2]1 → ClPC1C([CH3:1])=CC=[CH:2]1 ([1,5] hydrogen shift): broken C2-H3; formed C1-H3; reaction energy -10 ± 2 kJ/mol; barrier 328 ± 2 kJ/mol

CC/[C:2](=C(\C)C(O)=[CH2:1])N(C)C → CC[C:2]1(N(C)C)C(C)=C(O)[CH2:1]1 (ring closure (ring of 4)): formed C1-C2; reaction energy +12 ± 3 kJ/mol; barrier 138 ± 3 kJ/mol

C=C([OH:1])/[C:2](C)=C(/CC)N(C)C → C=C([O-:1])[CH:2](C)C(CC)=[N+](C)C ([1,3] hydrogen shift): broken O1-H3; formed C2-H3; reaction energy +81 ± 3 kJ/mol; barrier 210 ± 3 kJ/mol

CC/C(=C(\C)C(O)=[CH2:1])N(C)[CH3:2] → CC[C-](/C(C)=C(\O)[CH3:1])[N+](C)=[CH2:2] ([1,6] hydrogen shift): broken C2-H3; formed C1-H3; reaction energy +93 ± 3 kJ/mol; barrier 246 ± 3 kJ/mol

O=C(F)N(CF)[CH2:4]/[N:3]=[N:2]\[CH3:1] → O=C(F)N(CF)[CH2:4][CH3:1].[N:2]#[N:3] (loss of nitrogen): broken C1-N2, N3-C4; formed C1-C4; reaction energy -271 ± 3 kJ/mol; barrier 195 ± 9 kJ/mol